Calculated relative energies of isomers, kJ/mol (electronic energies, gas phase; best shapes found; ±2 kJ/mol)

isomer,energy
CCOC(=C=O)NC=O,0
CCOc1c[nH]oc1=O,39
CCO[C@@]12N[C@@H]1OC2=O,70
CCOC(=C=O)C1NO1,243

isomer,energy
C=C([O-])CN(C)C,0
CN1CC(C)([O-])C1,71
C=C(O)[CH-]N(C)C,121
[CH-]=C(O)CN(C)C,173